Loss of hydrogen sulfide: 6 computed examples (gas phase, no zero-point energy; products apart; closed-shell steps only; machine-learned potential)

(reaction energy, barrier; kcal/mol)
NC[C@@]1(S)C=CC[C@@H]1[SiH3]>>NCC1=CC=CC1[SiH3].S  12.1 ± 0.6  46.1 ± 0.6
CCC(C)(S)C=O>>C=C(C=O)CC.S  18.8 ± 0.5  65.5 ± 0.5
C[C@@H]([C@H]1C[C@H]1S)[C@H](C)S>>C=C[C@@H](C)[C@H]1C[C@H]1S.S  22.2 ± 0.6  72.6 ± 0.7
CN1COC(F)(Cl)CN1S>>CN1COC(F)(Cl)C=N1.S  1.8 ± 0.7  51.1 ± 2.1
C/C=C(/S)C(C)CN>>CC=C=C(C)CN.S  31.6 ± 0.6  83.6 ± 0.6
SSC1=CCC1S>>S.S=C1C=CC1S  20.8 ± 0.5  66.6 ± 0.5